Calculated relative energies of isomers, kcal/mol (electronic energies, gas phase; best shapes found; from a machine-learned potential, ±0.8 kcal/mol)

CCC/C(CCC(=O)O)=N/C < C=C(CCC)N(C)CC(=O)O < CCCC1(C)CC(=O)ON1C < C=C(O)ON(C)C(=C)CCC
0.0, 9.9, 27.7, 67.1